[3,3] sigmatropic shift, calculated barrier and reaction energy (gas phase, electronic energies; closed-shell steps only; machine-learned potential)

barrier, reaction energy in kcal/mol
N=C(COc1ccccc1)OC[SiH3]>>C=C(NC1C=CC=CC1=O)OC[SiH3]  56.9 ± 0.9  28.4 ± 0.9
CC#CCOC(=N)CCN>>C=C=C(C)NC(=O)CCN  38.2 ± 0.7  -19.0 ± 0.7
C#CCOC(C)=N>>C=C=CNC(C)=O  34.1 ± 0.5  -19.7 ± 0.5
C#CCOC(=N)CC=C>>C=C=CNC(=O)CC=C  41.5 ± 0.6  -19.2 ± 0.6
CC(=N)OCc1ccc(C(F)(F)F)cc1>>C=C1C=CC(C(F)(F)F)=CC1NC(C)=O  48.2 ± 1.1  13.3 ± 1.1
C=CCCC(=N)OC>>C=CCNC(=C)OC  55.6 ± 0.6  17.1 ± 0.6